Isomers by computed energy, kcal/mol (electronic energies, gas phase; best shapes found; ±0.6 kcal/mol)

C[C@H]1C[C@@H](F)[C@@H](O)O1  0.0
C[C@H](O)C[C@@H](F)C=O  6.6
CC(O)C/C(F)=C\O  12.8

COC(=O)C(N)=C=S  0.0
COC(=C=C=S)ON  62.8
COC1(C=C=S)NO1  66.0
COC1=C=C(S)NO1  71.5

C[Si](C)(C)N1CC(=N)OC1=O  0.0
C[Si]1(C)CC(=N)CN1C(=O)O  0.7
C[Si](C)(C)N(CC#N)C(=O)O  2.5

N#CN(C(=O)O)[N+](=O)[O-]  0.0
N#C/N=[N+](\[O-])OC(=O)O  5.8
N#C/N=C(\O)O[N+](=O)[O-]  16.7
N#CO/[N+]([O-])=N/C(=O)O  17.2
O=NON=C=NC(=O)O  20.1

C1=NC=C2[SiH2]C12  0.0
C1=NCC2=C1[SiH2]2  3.3
[SiH3]C1=C=CN=C1  47.2

C[C@H]1CCC[C@@H](F)[C@@]1(N)Cl  0.0
C[C@H]1CCC[C@H](N)[C@]1(F)Cl  3.0
CCC[C@H](C)[C@@](F)(Cl)C=N  25.8
C=CCCC[C@H](N)[C@H](F)Cl  32.4